Calculated reactions, lowest barriers found (gas phase, no zero-point energy; products apart)

Reactant: N=N/C=C1/C=CNO1
Product: N=C/C=C1/C=NNO1
Barrier: 27 ± 1 kcal/mol
Reaction energy: -14 ± 1 kcal/mol

Reactant: N=N/C=C1/C=CNO1
Product: N=C/C=C(\[O-])C=[N+]=N
Barrier: 35 ± 2 kcal/mol
Reaction energy: 16 ± 2 kcal/mol

Reactant: N=N/C=C1/C=CNO1
Product: N/N=C\c1ccno1
Barrier: 64 ± 1 kcal/mol
Reaction energy: -31 ± 1 kcal/mol

Reactant: N=N/C=C1/C=CNO1
Product: N=NCc1ccno1
Barrier: 84 ± 1 kcal/mol
Reaction energy: -23 ± 1 kcal/mol

* * *

Reactant: C=C(O)C1=C=CO1
Product: C#CC(=O)C(=C)O
Barrier: 2 ± 2 kcal/mol
Reaction energy: -90 ± 2 kcal/mol

* * *

Reactant: CC1=CNC2OC=C12
Product: Cc1c[nH]cc1C=O
Barrier: 3 ± 1 kcal/mol
Reaction energy: -67 ± 1 kcal/mol

Reactant: CC1=CNC2OC=C12
Product: C#C/C(C)=C\NC=O
Barrier: 39 ± 1 kcal/mol
Reaction energy: -31 ± 1 kcal/mol

Reactant: CC1=CNC2OC=C12
Product: C/C(C=N)=C1/C=[O+][CH-]1
Barrier: 50 ± 2 kcal/mol
Reaction energy: 42 ± 2 kcal/mol

Reactant: CC1=CNC2OC=C12
Product: CC1=C2COC2N=C1
Barrier: 64 ± 1 kcal/mol
Reaction energy: -5 ± 1 kcal/mol

* * *

Reactant: C=NC[C@H]1C(=O)[C@@H]1C
Product: C=N/C=C/C(O)=C\C
Barrier: 41 ± 1 kcal/mol
Reaction energy: -20 ± 1 kcal/mol

Reactant: C=NC[C@H]1C(=O)[C@@H]1C
Product: C=NC.CC1=CC1=O
Barrier: 54 ± 1 kcal/mol
Reaction energy: 23 ± 1 kcal/mol